Isomers by computed energy, kJ/mol (electronic energies, gas phase; best shapes found; ±2 kJ/mol)

| isomer | energy |
|---|---|
| CS/C(O)=C(/C)N(N)C=O | 0 |
| C=C(C(=O)SC)N(N)CO | 19 |
| C=C1N(N)COC1(O)SC | 49 |

---

| isomer | energy |
|---|---|
| COC(=O)PCC1CCC1 | 0 |
| CO/C(O)=P\CC1CCC1 | 99 |
| COC1OP1CC1CCC1 | 100 |

---

| isomer | energy |
|---|---|
| FC(S)C1=NCOC1 | 0 |
| FC1(C=S)COCN1 | 9 |
| C=NC(F)(C=S)CO | 54 |
| COC/N=C(\F)C=S | 61 |

---

| isomer | energy |
|---|---|
| CCC(S)C(C)=P | 0 |
| CCC(C)(P)C=S | 2 |
| CC(P)CCC=S | 18 |
| C[C@]1(P)CC[C@@H]1S | 24 |
| C[C@]1(P)C[C@@H]1CS | 40 |